Isomers, calculated energies in kJ/mol (gas phase, no zero-point energy; best shapes found; from a machine-learned potential, ±2 kJ/mol)

CN1CC[NH2+]C1 < C=[N+](C)CCN < C=NCC[NH2+]C
0, 9, 10

---

C=[N+](C)CC(C)=O < C=[N+]1COC(C)C1 < C=[N+](C)/C=C(\C)O < C=NC/C(C)=[O+]\C
0, 25, 36, 122

---

C=C(C)C(=C)SCC < CCSC1=C(C)CC1 < C=C=C(CC)SCC
0, 20, 56

---

N=CC1=C(OC=S)CC1 < S=COC1=NCC12CC2 < S=COC1N=CC12CC2 < S=COC12CCC1=CN2 < S[C@H]1O[C@]23CC[C@@]12C=N3
0, 34, 43, 149, 176

---

C#C/C=C(\C=N)CCl < C=C=C/C(C=N)=C\Cl < C=C=CC1=CNC1Cl
0, 4, 74

---

C=C(OC)C(C)[SiH2]N < C/C=C(/C[SiH2]N)OC < C[C@@H]1[SiH2]CO[C@@]1(C)N < CO[C@]1(N)C[SiH2][C@H]1C
0, 6, 22, 82